Calculated reaction energies (electronic energies, gas phase; products apart; closed-shell steps only; ±0.5 kcal/mol)

reaction, reaction energy (kcal/mol)
CCC(Cl)C(=O)CSC>>C=C(O)C(Cl)CC.C=S,+34
CCC(Cl)C(=O)CSC>>C/C=C/C(=O)CSC.Cl,+13
CCC(Cl)C(=O)CSC>>CC/C(Cl)=C(\O)CSC,+6
C=C1CCB1CCl>>C=C1CCB(Cl)C1,-52
C=C1CCB1CCl>>C=C1CCCB1Cl,-53
C=C1CCB1CCl>>C=CCC/B=C\Cl,+22
C=C1CCB1CCl>>C=CC/C=B\CCl,+21
C=C1CCB1CCl>>C=CC/C=B/CCl,+22
C=C1CCB1CCl>>C=C(B=CCl)CC,+18
C=C1CCB1CCl>>C=C1CC1BCCl,+14
CC(C)=CC=O>>C=C(C)/C=C\O,+9
CC(C)=CC=O>>CC1(C)C=CO1,+24
CC(C)=CC=O>>CC(C)=C=CO,+25
C[N+]1=C(O)C([O-])=C=CO1>>CN1OC=C=C(O)C1=O,-11
C[N+]1=C(O)C([O-])=C=CO1>>C/N=C(\O)C(=C=O)C=O,-83
C[C@H]1NC[C@@H]1Cl>>CC1=CCN1.Cl,+21
C[C@H]1NC[C@@H]1Cl>>C[C@H](Cl)[C@H]1CN1,+2
C[C@H]1NC[C@@H]1Cl>>CC1C=CN1.Cl,+23
C[C@H]1NC[C@@H]1Cl>>C/C=C\Cl.C=N,+16
C[C@H]1NC[C@@H]1Cl>>C=CC(Cl)CN,-6
CCC(C)([SiH3])SC=N>>C=C([SiH3])CC.NC=S,+12
CCC(C)([SiH3])SC=N>>C/C=C(\C)[SiH3].NC=S,+11
CCC(C)([SiH3])SC=N>>CCC1(C)[SiH2]NCS1,-29
CCC(C)([SiH3])SC=N>>CCC(C)([SiH3])NC=S,-6
CCC(C)([SiH3])SC=N>>CCC(C)S/C=N\[SiH3],-12